Calculated barriers (gas phase, electronic energies; relative to separate molecules; closed-shell steps only; machine-learned potential)

C[C:1](C)(/C=C\[OH:3])[CH3:2] → C[C:1](C)=CC=[O:3].[CH4:2] (loss of methane): broken C1–C2, O3–H4; formed C2–H4; barrier 62.6 ± 0.3 kcal/mol

CC(C)(C)/[CH:1]=C\[OH:2] → CC(C)(C)[CH2:1]C=[O:2] ([1,3] hydrogen shift): broken O2–H3; formed C1–H3; barrier 63.9 ± 0.3 kcal/mol

CC(C)(C)/C=[CH:1]\[OH:2] → CC(C)(C)C=[C:1]=[O:2].[H:3][H:4] (loss of hydrogen): broken C1–H3, O2–H4; formed H3–H4; barrier 89.5 ± 0.3 kcal/mol

CC(C)([CH3:1])/[CH:2]=C\[OH:3] → CC1(C)[CH2:1][CH:2]1C=[O:3].[H:4][H:5] (loss of hydrogen): broken C1–H4, O3–H5; formed C1–C2, H4–H5; barrier 91.3 ± 0.3 kcal/mol

C/C=[C:1](/[OH:2])[N:3](N)P → CC=[C:1]=[O:2].N[NH:3]P (fragmentation): broken C1–N3, O2–H4; formed N3–H4; barrier 39.9 ± 0.5 kcal/mol

C/C=C(/[OH:1])[N:2](N)P → C/C=C(/[O-:1])[NH+:2](N)P ([1,3] hydrogen shift): broken O1–H3; formed N2–H3; barrier 40.5 ± 0.5 kcal/mol

C/C=C(/O)N([NH2:1])[PH2:2] → C/C=C(/O)N([NH3+:1])[PH-:2] ([1,3] hydrogen shift): broken P2–H3; formed N1–H3; barrier 44.5 ± 0.5 kcal/mol

C/[CH:1]=C(\N(N)P)[OH:2] → C[CH2:1]C(N(N)P)=[O:2] ([1,3] hydrogen shift): broken O2–H3; formed C1–H3; barrier 45.7 ± 0.5 kcal/mol

C[P:1]1CCOC1.Cl[C@@H]1[C@H](Cl)[S:3][PH:2]1 → C[P:1]12(CCOC1)[PH:2]C(Cl)C(Cl)[S:3]2 (two become one): broken P2–S3; formed P1–P2, P1–S3; barrier 11.6 ± 0.9 kcal/mol

C[P:1]1CCOC1.Cl[C@H:2]1[PH:3][S:4][C@H:5]1Cl → C[P:1]1(=[PH:3]=[S:4])CCOC1.Cl/[CH:2]=[CH:5]\Cl (exchange): broken C2–P3, S4–C5; formed P1–P3; barrier 44.6 ± 2.2 kcal/mol

NC[C@@H]1CO[C@@H]([O:1]S(=O)(=O)[OH:2])C1 → NC[C@@H]1CO[C@@H]([OH+:1]S(=O)(=O)[O-:2])C1 ([1,3] hydrogen shift): broken O2–H3; formed O1–H3; barrier 39.8 ± 0.8 kcal/mol

O=S(=O)(O)O[C@H]1C[C@H:1]([CH2:2][NH2:3])CO1 → O=S(=O)(O)OC1C[C:1](=[CH2:2])CO1.[NH3:3] (loss of ammonia): broken C1–H4, C2–N3; formed N3–H4; barrier 74.3 ± 0.8 kcal/mol

NC[C@@H]1CO[C@@H:1]([O:2][S:3](=O)(=O)O)C1 → NCC1CO[C:1](=[O:2])C1.O=[SH:3](=O)O (fragmentation): broken C1–H4, O2–S3; formed S3–H4; barrier 90.6 ± 0.9 kcal/mol

NC[C@@H]1C[O:1][C@@H:2](OS(=O)(=O)O)[CH2:3]1 → NCC(C[OH:1])/[CH:3]=[CH:2]\OS(=O)(=O)O (rearrangement): broken O1–C2, C3–H4; formed O1–H4; barrier 96.3 ± 0.8 kcal/mol